Calculated reactions (gas phase, electronic energies; closed-shell steps only; machine-learned potential)

C1C[CH2:3][CH:2]1[Br:1] → C1C[CH:3]=[CH:2]1.[BrH:1] (loss of hydrogen bromide): broken Br1–C2, C3–H4; formed Br1–H4; barrier 58.1 ± 0.4 kcal/mol

C1[CH2:1][CH2:3][CH:2]1[Br:4] → C1[CH2:1][CH:2]1[CH2:3][Br:4] (rearrangement): broken C1–C3, C2–Br4; formed C1–C2, C3–Br4; barrier 60.2 ± 0.4 kcal/mol

Br[CH:3]1C[CH2:2][CH2:1]1 → Br[CH2:3]C[CH:2]=[CH2:1] (rearrangement): broken C1–C3, C2–H4; formed C3–H4; barrier 77.3 ± 2.0 kcal/mol

Br[CH:3]1[CH2:1]C[CH2:2]1 → Br/[CH:3]=[CH:1]/C[CH3:2] (rearrangement): broken C1–H4, C2–C3; formed C2–H4; barrier 78.7 ± 2.0 kcal/mol

BrC1[CH2:1][CH2:2][CH2:3]1 → BrC([CH3:1])[CH:3]=[CH2:2] (rearrangement): broken C1–C2, C3–H4; formed C1–H4; barrier 80.4 ± 2.0 kcal/mol

Br[CH:3]1C[CH2:1][CH2:2]1 → Br[C:3](C[CH3:1])=[CH2:2] (rearrangement): broken C1–C2, C3–H4; formed C1–H4; barrier 83.0 ± 2.0 kcal/mol